Computed activation energies (gas phase, no zero-point energy)

reactant: OCC[CH:3]1C(=[CH2:1])[NH:2]1
product: OCC[CH:3]1C(=[NH:2])[CH2:1]1
bonds: broken N2–C3; formed C1–C3
barrier: 37.8 ± 2.1 kcal/mol

reactant: C(C[OH:3])C1N[C:2]1=[CH2:1]
product: C1C[O:3][C@@:2]2([CH3:1])N[C@@H]12
bonds: broken O3–H4; formed C1–H4, C2–O3
barrier: 57.8 ± 0.5 kcal/mol

reactant: C=[C:1]1[NH:2][CH:3]1CCO
product: C=[CH:1]/[N:2]=[CH:3]\CCO
bonds: broken C1–C3, N2–H4; formed C1–H4
barrier: 71.3 ± 0.5 kcal/mol

reactant: C=[C:1]1C(CC[OH:3])[NH:2]1
product: C=[C:1]1C([NH2:2])CC[O:3]1
bonds: broken C1–N2, O3–H4; formed C1–O3, N2–H4
barrier: 76.1 ± 0.6 kcal/mol